Lowest calculated barriers found (gas phase, no zero-point energy; reactants and products apart; closed-shell steps only; machine-learned potential)

reaction, reaction energy, barrier (kJ/mol)
CP[C@@H](C)[C@H](C)ON >> C/C=C(\C)PC.NO  +68 ± 2  278 ± 2
CP[C@@H](C)[C@H](C)ON >> C=CC(C)PC.NO  +77 ± 2  289 ± 2
CP[C@@H](C)[C@H](C)ON >> C.C/P=C\C(C)ON  +83 ± 2  375 ± 9
CC(=S)O/C(C)=C(/C)Br >> CC(=O)S/C(C)=C(/C)Br  -46 ± 3  172 ± 3
CC(=S)O/C(C)=C(/C)Br >> CC(=O)C(C)(Br)C(C)=S  -36 ± 3  233 ± 3
CC(=S)O/C(C)=C(/C)Br >> C=C=C(C)Br.CC(=O)S  +109 ± 3  251 ± 3
CC(=S)O/C(C)=C(/C)Br >> C=C=S.CC(=O)C(C)Br  +79 ± 3  252 ± 3
CC(=S)O/C(C)=C(/C)Br >> Br.C=C=C(C)OC(C)=S  +150 ± 3  327 ± 3
O=C=CC(P)Cl.OCC(O)CBr >> O=C(C[C@@H](P)Cl)OC[C@H](O)CBr  -158 ± 4  177 ± 4
O=C=CC(P)Cl.OCC(O)CBr >> O=C(C[C@@H](P)Cl)O[C@@H](CO)CBr  -156 ± 4  192 ± 4
C[C@@H](O)[Si@](O)(C=S)CO >> C[C@H]1O[C@@H](S)[Si@]1(O)CO  +34 ± 3  162 ± 3
C[C@@H](O)[Si@](O)(C=S)CO >> C[C@@H](O)[Si@@]1(O)CO[C@@H]1S  +33 ± 3  163 ± 3
C[C@@H](O)[Si@](O)(C=S)CO >> C[C@@H](O)[Si@](O)(C=[SH+])C[O-]  +187 ± 3  222 ± 9
C[C@@H](O)[Si@](O)(C=S)CO >> C[C@H]1OSC[Si@]1(O)CO  -11 ± 3  257 ± 3
C[C@@H](O)[Si@](O)(C=S)CO >> C=S.C[C@@H](O)[Si@@]1(O)CO1  +76 ± 3  268 ± 3
C[C@@H](O)[Si@](O)(C=S)CO >> C=S.C[C@H]1O[Si@]1(O)CO  +74 ± 3  271 ± 3
C[C@@H](O)[Si@](O)(C=S)CO >> C=C[Si](O)(C=S)CO.O  +43 ± 3  288 ± 3
CC1=C(C)SC(C)[SiH2]C1 >> C=C[SiH2]CC(C)C(C)=S  +83 ± 3  210 ± 3
CC1=C(C)SC(C)[SiH2]C1 >> CC[SiH2]/C=C(/C)C(C)=S  +64 ± 3  342 ± 9
CC1=C(C)SC(C)[SiH2]C1 >> C=C=C(C)C[SiH2]C(C)S  +134 ± 3  344 ± 3
CC1=C(C)SC(C)[SiH2]C1 >> CC1=C(C)SCC[SiH2]C1  +5 ± 3  355 ± 3
N=COC=O >> O=CNC=O  -66 ± 1  111 ± 1
N=COC=O >> C#N.O=CO  +14 ± 2  114 ± 1
N=COC=O >> O=CO.[C-]#[NH+]  +77 ± 2  170 ± 1
N=COC=O >> C=N.O=C=O  -46 ± 1  274 ± 1
C1OC2=C(O1)OO2.OC#CCCl >> OC(=C=CCl)[C@@]12OCO[C@@H]1OO2  -405 ± 4  25 ± 4
O[C@@H]1C[C@](O)(F)O1 >> F.O=C1CC(O)O1  -3 ± 2  149 ± 2
O[C@@H]1C[C@](O)(F)O1 >> O=C(F)CC(O)O  -78 ± 2  178 ± 2
O[C@@H]1C[C@](O)(F)O1 >> O=CCC(O)(O)F  -59 ± 2  182 ± 2
O[C@@H]1C[C@](O)(F)O1 >> C=C(O)F.O=CO  +30 ± 2  216 ± 2
CCC(CN)B(C)C >> C=CN.CCB(C)C  +76 ± 2  261 ± 2
CC[C@@H]1CP[Si@@H]1NC >> C/C=C/[SiH](NC)PC  +5 ± 2  282 ± 9
CC[C@@H]1CP[Si@@H]1NC >> CCCC/P=[SiH]/NC  +46 ± 2  283 ± 2
CC[C@@H]1CP[Si@@H]1NC >> C/C=C/CP[SiH2]NC  +47 ± 2  284 ± 9
CC[C@@H]1CP[Si@@H]1NC >> CCCCP/[SiH]=N/C  +120 ± 2  308 ± 2
C[C@@H]1CON[C@@]12CN2 >> CC1CON=C1CN  -109 ± 2  213 ± 2
C[C@@H]1CON[C@@]12CN2 >> CNC1=NOCC1C  -108 ± 2  349 ± 2
C=C(C)CC(=C=O)CC >> CC[C@@]12C[C@]1(C)CC2=O  0 ± 2  111 ± 2
C=C(C)CC(=C=O)CC >> CC[C@]12C[C@](C)(C1)C2=O  +52 ± 2  189 ± 2
C=C(C)CC(=C=O)CC >> C=C(C)COC#CCC  +161 ± 2  243 ± 2